Easiest reactions found, calculated (electronic energies, gas phase; reactants and products apart; closed-shell steps only)

O=CC1=CCS1
* C=CC(=S)C=O, barrier 28.6 ± 0.4 kcal/mol; energy change -2.5 ± 0.4 kcal/mol  (ring opening)
* [O-]/C=C1\CC=[S+]1, barrier 51.4 ± 0.4 kcal/mol; energy change 31.8 ± 0.5 kcal/mol  ([1,2] hydrogen shift)
* O/C=C1\C=CS1, barrier 76.8 ± 0.4 kcal/mol; energy change 10.4 ± 0.4 kcal/mol  ([1,5] hydrogen shift)


CC[C@@H](C)C[C@H](N)C(C)=O
* CC[C@@]1(C)C[C@H](N)[C@@]1(C)O, barrier 85.6 ± 0.7 kcal/mol; energy change 12.8 ± 0.7 kcal/mol


CN[C@@]1(C)CCC[C@H]1C
* C=CC(C)(CCC)NC, barrier 92.2 ± 2.1 kcal/mol; energy change 18.3 ± 0.6 kcal/mol
* C=C(NC)C(C)CCC, barrier 102.2 ± 2.1 kcal/mol; energy change 10.5 ± 0.6 kcal/mol


C/N=C(\C)SC(S)C(C)(N)N
* C/N=C(\C)S[C@@H]([S-])[C@@](C)(N)[NH3+], barrier 53.2 ± 0.8 kcal/mol; energy change 12.4 ± 0.8 kcal/mol
* C/N=C(\C)SC(S)C(C)=N.N, barrier 63.1 ± 0.8 kcal/mol; energy change 13.7 ± 0.8 kcal/mol  (loss of ammonia)
* C/N=C(\C)SC=S.CC(N)N, barrier 71.6 ± 0.8 kcal/mol; energy change 23.1 ± 0.8 kcal/mol
* C/N=C(\C)SCS.CC(=N)N, barrier 73.5 ± 0.8 kcal/mol; energy change 9.8 ± 0.8 kcal/mol
* C.C/N=C1\N[C@@](C)(N)[C@@H](S)S1, barrier 92.0 ± 0.8 kcal/mol; energy change -0.6 ± 0.8 kcal/mol  (loss of methane)


FC(F)=C1NC(F)O1
* [O-]C(/[NH+]=C/F)=C(F)F, barrier 33.6 ± 0.6 kcal/mol; energy change 9.9 ± 0.6 kcal/mol  (ring opening)
* [O-]C(/[NH+]=C\F)=C(F)F, barrier 40.9 ± 0.6 kcal/mol; energy change 18.5 ± 0.6 kcal/mol  (ring opening)


C[C@@H]1OPC[C@H]1CCl
* C=C1CPOC1C.Cl, barrier 61.8 ± 0.6 kcal/mol; energy change 18.2 ± 0.6 kcal/mol  (loss of hydrogen chloride)
* C=CC(CCl)CPO, barrier 67.0 ± 0.6 kcal/mol; energy change 13.3 ± 0.6 kcal/mol
* C[C@@H]1CP(Cl)O[C@H]1C, barrier 74.2 ± 0.6 kcal/mol; energy change -29.3 ± 0.6 kcal/mol
* C[C@H](O)[C@@H](C=P)CCl, barrier 76.1 ± 0.6 kcal/mol; energy change 28.8 ± 0.6 kcal/mol
* C/C=C(\CCl)CPO, barrier 78.6 ± 0.6 kcal/mol; energy change 9.3 ± 0.6 kcal/mol
* CC(=O)C(CP)CCl, barrier 87.3 ± 0.6 kcal/mol; energy change 16.2 ± 0.6 kcal/mol
* C=COPCCCCl, barrier 107.2 ± 0.6 kcal/mol; energy change 22.6 ± 0.6 kcal/mol


C/N=C/C(=O)O.[CH2-][S+](C)C
* C=[N+](C)/C=C(\[O-])O.CSC, barrier 23.9 ± 0.7 kcal/mol; energy change -29.6 ± 0.7 kcal/mol  (substitution at carbon)


C=CCSCBr
* C=CC.S=CBr, barrier 41.4 ± 0.4 kcal/mol; energy change 22.9 ± 0.4 kcal/mol  (loss of propene)
* C=CC[S+]([CH2-])Br, barrier 42.0 ± 0.5 kcal/mol; energy change 27.3 ± 0.4 kcal/mol  ([1,2] shift of a group)
* C=CCBr.C=S, barrier 50.3 ± 0.4 kcal/mol; energy change 27.1 ± 0.4 kcal/mol
* BrC1CCSC1, barrier 59.5 ± 0.5 kcal/mol; energy change -20.1 ± 0.4 kcal/mol
* C=CCCSBr, barrier 72.8 ± 0.8 kcal/mol; energy change -0.9 ± 0.4 kcal/mol